Calculated reactions, lowest barriers found (gas phase, electronic energies; products apart; closed-shell steps only)

CC[CH+]P(C)C
* C[CH+]CP(C)C, reaction energy +17.7 ± 0.4 kcal/mol, barrier 30.1 ± 0.4 kcal/mol  ([1,2] hydrogen shift)
* [CH2+]P(C)CCC, reaction energy +4.3 ± 0.4 kcal/mol, barrier 77.5 ± 0.4 kcal/mol  ([1,3] hydrogen shift)
CC/C(=C\P)NC
* CCC(C=P)NC, reaction energy +8.7 ± 0.5 kcal/mol, barrier 68.6 ± 0.5 kcal/mol  ([1,3] hydrogen shift)
* C.C=C(C=P)NC, reaction energy +21.2 ± 0.5 kcal/mol, barrier 79.5 ± 0.5 kcal/mol  (loss of methane)
O=NOCc1ccco1
* N=O.O=Cc1ccco1, reaction energy +9.7 ± 2.1 kcal/mol, barrier 41.1 ± 0.6 kcal/mol
* C=C1OC=CC1ON=O, reaction energy +15.5 ± 0.6 kcal/mol, barrier 48.7 ± 0.6 kcal/mol  ([3,3] sigmatropic shift)
* O=NO/C=C1\C=CCO1, reaction energy +16.1 ± 0.6 kcal/mol, barrier 86.8 ± 0.7 kcal/mol  ([1,5] hydrogen shift)
* O=NO/C=C1/C=CCO1, reaction energy +15.4 ± 0.6 kcal/mol, barrier 89.0 ± 0.6 kcal/mol  ([1,5] hydrogen shift)
CC(C)=C(C)C(=O)[SiH3]
* C=C(C)/C(C)=C(\O)[SiH3], reaction energy +3.8 ± 0.6 kcal/mol, barrier 27.8 ± 0.6 kcal/mol  ([1,5] hydrogen shift)
* CC1=C([SiH3])OC1(C)C, reaction energy +11.8 ± 0.6 kcal/mol, barrier 43.6 ± 0.6 kcal/mol  (ring closure (ring of 4))
* CC(C)C1(C)[SiH2]C1=O, reaction energy +19.4 ± 0.6 kcal/mol, barrier 49.1 ± 0.7 kcal/mol
* CC(C)=C(C)C(O)=[SiH2], reaction energy +26.3 ± 0.6 kcal/mol, barrier 56.0 ± 0.6 kcal/mol  ([1,3] hydrogen shift)
* CC1=C([SiH3])OCC1C, reaction energy -3.9 ± 0.6 kcal/mol, barrier 65.8 ± 2.1 kcal/mol
* CC1=C(C)C(=O)[SiH2]C1.[H][H], reaction energy +3.7 ± 0.6 kcal/mol, barrier 72.1 ± 0.6 kcal/mol  (loss of hydrogen)
CC=C=C(S)OCN
* C/C=C\C(=O)S.C=N, reaction energy -12.7 ± 0.6 kcal/mol, barrier 29.0 ± 0.6 kcal/mol
* CC=C=C=S.NCO, reaction energy +13.7 ± 0.6 kcal/mol, barrier 38.1 ± 0.6 kcal/mol
* C/C=C\C(=S)OCN, reaction energy -28.6 ± 0.6 kcal/mol, barrier 40.3 ± 0.6 kcal/mol  ([1,3] hydrogen shift)
* CCC#CS.NC=O, reaction energy -7.9 ± 0.6 kcal/mol, barrier 51.7 ± 0.6 kcal/mol
* CCC1=C(S)OCN1, reaction energy -24.4 ± 0.6 kcal/mol, barrier 60.3 ± 0.6 kcal/mol
* C=CC#COCN.S, reaction energy +26.8 ± 0.6 kcal/mol, barrier 62.9 ± 0.6 kcal/mol  (loss of hydrogen sulfide)
CC[C@H]1C[C@H](F)O/C1=N\O
* CC[C@H](C#[N+][O-])C[C@@H](O)F, reaction energy +23.4 ± 0.7 kcal/mol, barrier 57.5 ± 0.7 kcal/mol
* CCC1C=CO/C1=N\O.F, reaction energy +20.2 ± 0.7 kcal/mol, barrier 61.5 ± 0.7 kcal/mol  (loss of hydrogen fluoride)
* C=C.ONC1=CCC(F)O1, reaction energy +43.4 ± 0.7 kcal/mol, barrier 68.6 ± 0.8 kcal/mol  (loss of ethylene)
* CCC(=C=NO)CC(O)F, reaction energy +29.8 ± 0.7 kcal/mol, barrier 96.6 ± 0.7 kcal/mol